Calculated reactions (electronic energies, gas phase; from a machine-learned potential)

# CC(S)=C=C=CC(C)Br

| product | barrier (kcal/mol) |
|---|---|
| Br.C=CC=C=C=C(C)S | 42.0 ± 2.2 |
| CC(=S)C=C=CC(C)Br | 45.3 ± 0.7 |
| CC1=C(/C=C/C(C)Br)S1 | 53.9 ± 0.6 |
| C#C/C=C(\C)S.C=CBr | 57.8 ± 0.6 |
| C=C(S)C#CCC(C)Br | 61.4 ± 0.6 |
| C[C@@H](S)C#C[C@@H]1C[C@H]1Br | 77.7 ± 0.6 |
| C[C@@H](S)C#C[C@H]1C[C@@H]1Br | 78.5 ± 0.6 |